Calculated reactions (electronic energies, gas phase; machine-learned potential, ±0.6 kcal/mol)

{"reactant": "C/N=C/C(C=S)OC#N", "reactions_kcal_mol": [{"product": "CN(/C=C/C=S)N=C=O", "barrier": 27.5, "type": "[3,3] sigmatropic shift"}, {"product": "C/N=C/C=C=S.N=C=O", "barrier": 40.3, "type": "loss of isocyanic acid"}, {"product": "CN=C=CC=S.N=C=O", "barrier": 41.2, "type": "loss of isocyanic acid"}, {"product": "CN/C=C(\\C=S)OC#N", "barrier": 53.2, "type": "[1,3] hydrogen shift"}, {"product": "C=N[C@@H]1[C@@H](S)[C@H]1OC#N", "barrier": 54.0}, {"product": "C/N=C/C(=C\\S)OC#N", "barrier": 56.7, "type": "[1,3] hydrogen shift"}]}